Isomers, calculated energies in kcal/mol (gas phase, electronic energies; best shapes found; ±0.6 kcal/mol)

| isomer | energy |
|---|---|
| CC(=S)[C@H]1C(=N)CCC[C@H]1C | 0.0 |
| CC(=S)[C@H]1C(N)=CCC[C@H]1C | 1.4 |
| C/C(S)=C/C(C)CCC=C=N | 32.6 |

| isomer | energy |
|---|---|
| O=c1[pH][nH]c(O)c1O | 0.0 |
| O=C=C(O)C(=O)NP | 17.5 |
| O=C/C(O)=C(/O)N=P | 29.3 |
| O=C=C(O)/C(O)=N\P | 32.4 |